Lowest calculated barriers found (gas phase, electronic energies; reactants and products apart; closed-shell steps only)

{
 "reactant": "C=C(CF)N=N.CC1=C(S)PC1",
 "reactions_ev": [
  {
   "product": "C=C(CF)NNC1(C)CPC1=S",
   "barrier": 0.47,
   "reaction_energy": -0.79,
   "error": 0.04,
   "type": "addition"
  },
  {
   "product": "C=C(CF)N(N)C1(C)CP=C1S",
   "barrier": 0.58,
   "reaction_energy": -0.69,
   "error": 0.04,
   "type": "addition"
  },
  {
   "product": "C[C@@]1(C[C@H](CF)N=N)CPC1=S",
   "barrier": 1.07,
   "reaction_energy": -1.05,
   "error": 0.04,
   "type": "addition"
  }
 ]
}
{
 "reactant": "C[C@@H]1[C@H]2C[C@@H]1N[C@@H]2C",
 "reactions_ev": [
  {
   "product": "CC1=C[C@@H](C)N[C@H]1C",
   "barrier": 2.95,
   "reaction_energy": -0.7,
   "error": 0.09
  },
  {
   "product": "C=C[C@H]1C[CH-][NH2+][C@@H]1C",
   "barrier": 2.97,
   "reaction_energy": 2.27,
   "error": 0.03
  },
  {
   "product": "C[C@@H]1[C@@H](C)C=N[C@@H]1C",
   "barrier": 3.93,
   "reaction_energy": -0.94,
   "error": 0.02
  }
 ]
}
{
 "reactant": "CC[C@@]1(O)CCC[C@@H](C)O1",
 "reactions_ev": [
  {
   "product": "CCC(=O)CCCC(C)O",
   "barrier": 2.02,
   "reaction_energy": 0.38,
   "error": 0.02
  },
  {
   "product": "CCC1=CCCC(C)O1.O",
   "barrier": 2.85,
   "reaction_energy": 0.75,
   "error": 0.02,
   "type": "loss of water"
  },
  {
   "product": "CC.CC1CCCC(=O)O1",
   "barrier": 4.08,
   "reaction_energy": 0.27,
   "error": 0.02,
   "type": "loss of ethane"
  },
  {
   "product": "C=COC(O)(CC)CCC",
   "barrier": 5.0,
   "reaction_energy": 1.12,
   "error": 0.02
  }
 ]
}
{
 "reactant": "C#CC(N)=C=O.CC1=NNC1N",
 "reactions_ev": [
  {
   "product": "C[C@@]12C=C=C(N)C(=O)N1N[C@@H]2N",
   "barrier": 1.03,
   "reaction_energy": -1.62,
   "error": 0.04,
   "type": "[4+2] cycloaddition"
  }
 ]
}
{
 "reactant": "FC1(Br)CCON1",
 "reactions_ev": [
  {
   "product": "Br.FC1=NOCC1",
   "barrier": 1.3,
   "reaction_energy": 0.38,
   "error": 0.03,
   "type": "loss of hydrogen bromide"
  },
  {
   "product": "BrC1=NOCC1.F",
   "barrier": 2.12,
   "reaction_energy": 0.11,
   "error": 0.02,
   "type": "loss of hydrogen fluoride"
  },
  {
   "product": "BrC1=CCON1.F",
   "barrier": 2.25,
   "reaction_energy": 0.81,
   "error": 0.02,
   "type": "loss of hydrogen fluoride"
  },
  {
   "product": "C=CC(F)(Br)NO",
   "barrier": 3.53,
   "reaction_energy": 0.44,
   "error": 0.02
  }
 ]
}
{
 "reactant": "B/C(C)=C(\\C=C\\C)C(C)(O)O",
 "reactions_ev": [
  {
   "product": "B/C(C)=C(\\C=C\\C)C(C)=O.O",
   "barrier": 1.89,
   "reaction_energy": 0.03,
   "error": 0.03,
   "type": "loss of water"
  },
  {
   "product": "B[C@@H](C)[C@@]1(/C=C/C)CC1(O)O",
   "barrier": 3.48,
   "reaction_energy": 0.59,
   "error": 0.09
  }
 ]
}
{
 "reactant": "FC1BCO1",
 "reactions_ev": [
  {
   "product": "F[BH-]1C=[O+]C1",
   "barrier": 0.16,
   "reaction_energy": -1.07,
   "error": 0.02,
   "type": "[1,2] shift of a group"
  }
 ]
}
{
 "reactant": "CC(S)C(=O)CN",
 "reactions_ev": [
  {
   "product": "C[C@@H]1S[C@@]1(O)CN",
   "barrier": 1.59,
   "reaction_energy": 0.19,
   "error": 0.02
  },
  {
   "product": "C[C@@H](S)[C@]1(O)CN1",
   "barrier": 2.65,
   "reaction_energy": 0.86,
   "error": 0.02
  },
  {
   "product": "CC(S)/C(O)=C\\N",
   "barrier": 2.95,
   "reaction_energy": 0.48,
   "error": 0.02,
   "type": "[1,3] hydrogen shift"
  },
  {
   "product": "CC=S.NCC=O",
   "barrier": 3.02,
   "reaction_energy": 1.21,
   "error": 0.09
  },
  {
   "product": "C/C(S)=C(\\O)CN",
   "barrier": 3.08,
   "reaction_energy": 0.26,
   "error": 0.02,
   "type": "[1,3] hydrogen shift"
  }
 ]
}
{
 "reactant": "CN1O[C@@]2(C)O[C@@H]1S2",
 "reactions_ev": [
  {
   "product": "CC(=O)ON(C)C=S",
   "barrier": 0.66,
   "reaction_energy": -1.51,
   "error": 0.03
  },
  {
   "product": "CC(=S)ON(C)C=O",
   "barrier": 0.96,
   "reaction_energy": -1.17,
   "error": 0.03
  }
 ]
}
{
 "reactant": "CC[C@@H]1CCS[C@H](C(=N)O)O1",
 "reactions_ev": [
  {
   "product": "CC[C@@H]1CCS[C@H](C(N)=O)O1",
   "barrier": 1.7,
   "reaction_energy": -0.39,
   "error": 0.03,
   "type": "[1,3] hydrogen shift"
  },
  {
   "product": "CC[C@@H]1CCS[C@H](C#N)O1.O",
   "barrier": 3.03,
   "reaction_energy": 0.62,
   "error": 0.03,
   "type": "loss of water"
  },
  {
   "product": "CCC1CCS/C(=C(\\N)O)O1",
   "barrier": 3.17,
   "reaction_energy": 0.35,
   "error": 0.03,
   "type": "[1,3] hydrogen shift"
  }
 ]
}
{
 "reactant": "C=C(CC)SO.O=c1cc(S)oo1",
 "reactions_ev": [
  {
   "product": "CC[C@@](C)(SO)[C@H]1C(=O)OOC1=S",
   "barrier": 0.57,
   "reaction_energy": -1.18,
   "error": 0.04,
   "type": "addition"
  },
  {
   "product": "CCC(C)(SO)Sc1cc(=O)oo1",
   "barrier": 0.71,
   "reaction_energy": -1.01,
   "error": 0.04,
   "type": "addition"
  },
  {
   "product": "CC[C@@H](C[C@H]1C(=O)OOC1=S)SO",
   "barrier": 0.91,
   "reaction_energy": -1.1,
   "error": 0.04,
   "type": "addition"
  },
  {
   "product": "C=C(CC)SOC1(O)C=C(S)OO1",
   "barrier": 1.5,
   "reaction_energy": 0.2,
   "error": 0.04,
   "type": "addition"
  }
 ]
}
{
 "reactant": "C=CC(C)/N=C(/C)CO",
 "reactions_ev": [
  {
   "product": "C=C(CO)N1[C@@H](C)[C@@H]1C",
   "barrier": 2.41,
   "reaction_energy": 0.45,
   "error": 0.03
  },
  {
   "product": "CC1=NC(C)CCOC1",
   "barrier": 2.81,
   "reaction_energy": -0.49,
   "error": 0.03
  },
  {
   "product": "C#C.C/C=N/C(C)CO",
   "barrier": 3.1,
   "reaction_energy": 1.53,
   "error": 0.03,
   "type": "loss of acetylene"
  }
 ]
}